Calculated barriers for different R in [R]C1=CC1 with isoprene ([4+2] cycloaddition) (electronic energies, gas phase; relative to separate molecules; lowest routes found; from a machine-learned potential)

R = trifluoromethoxy: C=CC(=C)C.FC(F)(F)OC1=CC1 → CC1=CC[C@@]2(OC(F)(F)F)C[C@H]2C1

barrier, kcal/mol
C=CC(=C)C.O=C(O)C1=CC1 → CC1=CC[C@@]2(C(=O)O)C[C@H]2C1: 8.1 ± 0.5
C1=CC1.C=CC(=C)C → CC1=CC[C@@H]2C[C@@H]2C1: 12.5 ± 0.3
C=CC(=C)C.NCC1=CC1 → CC1=CC[C@@]2(CN)C[C@H]2C1: 14.0 ± 0.7
C=CC(=C)C.CC1=CC1 → CC1=CC[C@@]2(C)C[C@H]2C1: 14.8 ± 0.4
C=CC(=C)C.Clc1ccc(C2=CC2)cc1 → CC1=CC[C@@]2(c3ccc(Cl)cc3)C[C@H]2C1: 15.0 ± 1.1
C=CC(=C)C.O=C(O)CC1=CC1 → CC1=CC[C@@]2(CC(=O)O)C[C@H]2C1: 15.2 ± 0.5
C=CC(=C)C.FC(F)(F)OC1=CC1 → CC1=CC[C@@]2(OC(F)(F)F)C[C@H]2C1: 15.5 ± 0.9
C=CC(=C)C.C=CCC1=CC1 → C=CC[C@@]12CC=C(C)C[C@@H]1C2: 15.8 ± 0.5
C=CC(=C)C.COC1=CC1 → CO[C@@]12CC=C(C)C[C@@H]1C2: 17.1 ± 0.4
C=CC(=C)C.C=CC1=CC1 → C=C[C@@]12CC=C(C)C[C@@H]1C2: 17.8 ± 0.4
C=C(C)C1=CC1.C=CC(=C)C → C=C(C)[C@@]12CC=C(C)C[C@@H]1C2: 18.0 ± 0.4